Retro-[4+2] cycloaddition, calculated (gas phase, no zero-point energy; closed-shell steps only; ±0.7 kcal/mol)

barrier in kcal/mol
NC[C@H]1C=C=C[C@H](N)O1 → C#C/C=C\N.NCC=O: 27
CC[C@H](O)[C@@H]1OC=C=NC1=O → C#CN=C=O.CCC(O)C=O: 33
N#CC1(C#N)N=C=CC(N)=N1 → C#CN=C(C#N)C#N.N#CN: 40
C[C@]12C=N[C@H](CN1)C2 → C=N.CC1=CN=CC1: 45
CS[C@]12CC[C@H](C=C1Cl)C2 → C=C.CSC1=C(Cl)C=CC1: 47
CC1CNC=NO1 → C=CC.N=CN=O: 69